Computed reactions, easiest found (gas phase, electronic energies; reactants and products apart; closed-shell steps only; machine-learned potential)

Start: CCC(=S)O/C=C/CS
  C/C=C(/S)O/C=C/CS   Ea = 254 ± 3 kJ/mol, ΔE = 56 ± 3 kJ/mol
  CC=C=S.O=CCCS   Ea = 260 ± 3 kJ/mol, ΔE = 86 ± 3 kJ/mol
  CCC(=S)OCC1CS1   Ea = 278 ± 3 kJ/mol, ΔE = -21 ± 3 kJ/mol
  CC=C=S.O/C=C/CS   Ea = 310 ± 3 kJ/mol, ΔE = 122 ± 3 kJ/mol

Start: C[C@]1(P)N[C@H]1N.OC1=CCSC1
  C[C@]1(P)N[C@H]1N[C@@]1(O)CCSC1   Ea = 219 ± 4 kJ/mol, ΔE = -89 ± 4 kJ/mol

Start: C[C@H]1C[C@@H](Br)N=C1Cl
  Br.CC1C=CN=C1Cl   Ea = 192 ± 2 kJ/mol, ΔE = 81 ± 2 kJ/mol
  C[C@@H]1C(Cl)=NC[C@@H]1Br   Ea = 291 ± 2 kJ/mol, ΔE = 6 ± 2 kJ/mol
  C/C=C(Cl)/N=C\CBr   Ea = 293 ± 2 kJ/mol, ΔE = 104 ± 2 kJ/mol
  C[C@H](C#N)C[C@@H](Cl)Br   Ea = 368 ± 2 kJ/mol, ΔE = 3 ± 2 kJ/mol
  CC(C)=C(Cl)/N=C/Br   Ea = 401 ± 2 kJ/mol, ΔE = 71 ± 2 kJ/mol

Start: C=COC(OC)(ON)C(C)C
  C=CC.C=COC(=O)OC.N   Ea = 260 ± 9 kJ/mol, ΔE = -115 ± 3 kJ/mol

Start: CB(O)CSN.CC1C(O)=C1S
  CB(O)OC1=C(S)C1C.CSN   Ea = 174 ± 4 kJ/mol, ΔE = -113 ± 4 kJ/mol

Start: C=CSC(=S)Br.C=NOC
  C=CSC([S-])(Br)[N+](=C)OC   Ea = 93 ± 3 kJ/mol, ΔE = 80 ± 3 kJ/mol

Start: C=CC(C)N1OS1.NC1=C2CC12S
  C[C@H](CC[C@]12C[C@@]1(S)C2=N)N1OS1   Ea = 99 ± 4 kJ/mol, ΔE = -197 ± 4 kJ/mol
  C[C@H]([C@@H](C)[C@@]1(N)C2=C[C@]21S)N1OS1   Ea = 136 ± 4 kJ/mol, ΔE = -74 ± 4 kJ/mol

Start: C(#COC1=NOS1)OC1=CN1
  O=NC(=S)OC#COC1=CN1   Ea = 121 ± 9 kJ/mol, ΔE = -20 ± 9 kJ/mol
  [C-](=C\OC1=NOS1)/[O+]=C1C=N/1   Ea = 136 ± 4 kJ/mol, ΔE = -43 ± 9 kJ/mol